CSCS(=O)(=O)Cl with 5 partners: lowest computed barriers found (electronic energies, gas phase; relative to the pair in contact; products in contact; from a machine-learned potential, ±0.03 eV)

| partner | products | barrier (eV) | reaction energy (eV) |
|---|---|---|---|
| methanethiolate | CSCS(=O)(=O)SC.[Cl-] | 0.32 | -0.86 |
| bromide | CSCS(=O)(=O)Br.[Cl-] | 0.75 | +0.21 |
| cyanide | C#N.CSC=S(=O)([O-])Cl | 0.21 | -0.38 |
| acetate | CC(=O)O.CSC=S(=O)([O-])Cl | 0.20 | +0.08 |
| acetaldehyde enolate | CC=O.CSC=S(=O)([O-])Cl | 0.57 | -0.58 |